Calculated reaction energies (gas phase, no zero-point energy; from a machine-learned potential, ±3 kJ/mol)

CN(N)/[C:2](=C/C=[CH2:1])C(=O)[CH:3]=[CH2:4] → CN(N)[C@@:2]12C=C[CH2:1][CH2:4][C@@H:3]1C2=O (rearrangement): formed C1-C4, C2-C3; ΔE = +29 kJ/mol

C=CC(=O)/C(=C\C=[CH2:1])N(N)[CH3:2] → C=C/C([O-])=C(/C=C/[CH3:1])[N+](N)=[CH2:2] ([1,6] hydrogen shift): broken C2-H3; formed C1-H3; ΔE = +82 kJ/mol